Calculated start, saddle point and product (gas phase, electronic energies; from a machine-learned potential, ±0.6 kcal/mol)

C#CCC(=C=C)CN → C#CCC#CC.C=N

17
reactant, positions in Å
C 1.891 1.965 1.911
C 1.045 1.118 1.774
C 0.016 0.093 1.587
C -0.245 -0.200 0.124
C -0.081 -1.405 -0.357
C 0.088 -2.606 -0.848
C -0.714 0.960 -0.731
N -0.965 0.686 -2.132
H 2.637 2.708 2.040
H 0.315 -0.821 2.098
H -0.911 0.438 2.054
H 1.041 -2.910 -1.261
H -0.715 -3.330 -0.847
H 0.030 1.755 -0.659
H -1.627 1.363 -0.286
H -0.122 0.338 -2.571
H -1.653 -0.051 -2.224

17
transition state, 50.9 kcal/mol above the reactant
C 1.749 2.090 2.027
C 0.932 1.209 1.955
C -0.057 0.132 1.861
C -0.092 -0.485 0.514
C 0.123 -1.497 -0.187
C 0.106 -2.040 -1.466
C -0.635 0.865 -0.882
N -0.818 0.340 -2.098
H 2.474 2.864 2.094
H 0.170 -0.632 2.604
H -1.042 0.536 2.106
H 1.070 -2.259 -1.916
H -0.645 -2.797 -1.668
H 0.270 1.442 -0.733
H -1.495 1.179 -0.299
H -0.282 -0.919 -2.026
H -1.795 0.075 -2.209

17
product, +18.9 kcal/mol relative to the reactant
C 0.745 2.165 2.179
C 0.360 1.025 2.209
C -0.109 -0.364 2.244
C -0.030 -1.019 0.935
C 0.039 -1.555 -0.142
C 0.119 -2.171 -1.462
C -0.092 1.462 -1.462
N -0.592 1.075 -2.566
H 1.087 3.170 2.158
H 0.484 -0.922 2.971
H -1.139 -0.382 2.603
H 1.086 -2.650 -1.605
H -0.655 -2.926 -1.582
H 0.941 1.215 -1.239
H -0.635 2.023 -0.703
H -0.012 -1.413 -2.233
H -1.565 1.369 -2.634

Bond lengths, start to saddle to product (Å; atoms in order): C4-C7 1.52, 2.02, 3.45; N8-H16 1.01, 1.37, 2.58; C6-H16 3.42, 1.31, 1.09


CC12NCN1O2 → CC(=O)N1CN1

12
reactant, positions in Å
C 1.274 0.300 1.094
C 0.055 -0.163 0.387
N 0.065 -0.738 -0.945
C -1.277 -0.118 -1.104
N -1.236 0.512 0.260
O -0.985 -0.728 1.095
H 1.924 -0.552 1.285
H 1.814 1.026 0.491
H 0.989 0.754 2.039
H 0.744 -0.275 -1.535
H -1.321 0.667 -1.855
H -2.091 -0.828 -1.216

12
transition state, 38.9 kcal/mol above the reactant
C 1.212 0.188 1.183
C -0.061 -0.194 0.496
N 0.119 -0.484 -1.083
C -1.291 -0.051 -1.185
N -0.951 0.789 -0.030
O -0.852 -1.045 1.100
H 1.800 -0.709 1.361
H 1.789 0.897 0.591
H 0.964 0.638 2.142
H 0.756 0.171 -1.532
H -1.562 0.528 -2.063
H -1.970 -0.870 -0.986

12
product, -32.4 kcal/mol relative to the reactant
C 1.111 0.021 1.427
C -0.280 -0.101 0.873
N 0.314 0.012 -1.456
C -1.135 -0.157 -1.390
N -0.499 0.584 -0.352
O -1.186 -0.658 1.439
H 1.547 -0.974 1.479
H 1.738 0.655 0.810
H 1.051 0.414 2.438
H 0.520 0.805 -2.055
H -1.761 0.416 -2.059
H -1.467 -1.160 -1.160

Changing bonds at start, saddle and product (Å; atoms numbered as listed): C2-N3 1.45, 1.61, 2.41; N5-O6 1.52, 2.16, 2.29; N3-N5 2.17, 1.97, 1.48